Isomers by computed energy, kcal/mol (electronic energies, gas phase; best shapes found)

| isomer | energy |
|---|---|
| C[C@@H]1OC(=O)[C@H](C)CS1 | 0.0 |
| COC1=CCSC(C)O1 | 29.9 ± 0.6 |
| C/C=[O+]/C(=C\C[S-])OC | 104.5 ± 2.1 |

| isomer | energy |
|---|---|
| NC1CCCO1 | 0.0 |
| NCCCC=O | 4.4 ± 0.4 |
| CCCOC=N | 4.4 ± 0.4 |
| C=CCC(N)O | 8.3 ± 0.4 |
| N=CCCCO | 8.7 ± 0.4 |
| N/C=C/CCO | 10.8 ± 0.4 |

| isomer | energy |
|---|---|
| CC1=NC(C(=O)S)SC1 | 0.0 |
| C=NC1(C)CSOC1=S | 34.2 ± 0.6 |
| CC1CSOC(=S)C=N1 | 35.6 ± 0.6 |
| C[C@@]12CSO[C@]1(S)C=N2 | 45.1 ± 0.6 |
| CC1(CSO)N=CC1=S | 53.4 ± 0.6 |
| C[C@@]12CSO[C@@]13S[C@H]3N2 | 53.8 ± 0.6 |

| isomer | energy |
|---|---|
| BN[C@@]1(C)S[C@@H]1Br | 0.0 |
| [BH3-][N+]1=C(C)C(Br)S1 | 40.9 ± 0.5 |
| B[C@@]1(C)NS[C@@H]1Br | 51.0 ± 0.5 |
| C[BH2-]C1=[NH+]SC1Br | 58.4 ± 0.5 |

| isomer | energy |
|---|---|
| CB(F)C1=CCC1 | 0.0 |
| CB1CCC=C1F | 18.3 ± 0.5 |
| CB1C=CCC1F | 22.9 ± 0.5 |
| C=BCC/C=C/F | 66.3 ± 0.5 |
| C/B=C/C/C=C/F | 66.6 ± 0.5 |

| isomer | energy |
|---|---|
| CC(C)(C)C(Br)/C=N/S | 0.0 |
| CC(C)(C)/C(Br)=C/NS | 3.7 ± 0.6 |
| CC(C)(C)C(Br)/C=[NH+]/[S-] | 6.7 ± 0.6 |
| CC1(C)CC1(Br)CNS | 16.0 ± 0.6 |